Computed barriers and reaction energies (electronic energies, gas phase; ±0.4 kcal/mol)

CO/C(C#[C:2]O)=C(\C)C=[CH2:1] → COC1=C=[C:2](O)[CH2:1]C=C1C (ring closure (ring of 6)): formed C1–C2; activation energy 25.6 kcal/mol; energy change -16.6 kcal/mol